Loss of acetaldehyde: 6 computed examples (electronic energies, gas phase; products apart; closed-shell steps only; machine-learned potential, ±3 kJ/mol)

(barrier, reaction energy; kJ/mol)
C/C(N)=C(/C)OC(C)O → C/C(N)=C(/C)O.CC=O: 189, 57
C[C@@H](O)[C@@H](C)[SiH2]N → CC=O.CC[SiH2]N: 351, 59
CC(=O)CCOC(=N)CC(=O)O → C=COC(=N)CC(=O)O.CC=O: 354, 134
CCOC(=N)CC → CC=O.CCC=N: 358, 88
CCOC(=N)CP(C)C → CC=O.CP(C)CC=N: 367, 87
CCOC(=N)CCF → CC=O.N[C]CCF: 375, 231